[3+2] cycloaddition, calculated (gas phase, electronic energies; relative to separate molecules)

(barrier, reaction energy; kcal/mol)
- C#CC/C=C/C(C)=O.O=[O+][O-] → C#CC[C@@H]1OOO[C@H]1C(C)=O: 5 ± 1, -55 ± 1
- C#[N+][O-].CO/C=C/C(C)=O → CO[C@@H]1ON=C[C@H]1C(C)=O: 12 ± 1, -44 ± 1
- C#[N+][O-].CC/C=C/C(C)=O → CC[C@@H]1ON=C[C@H]1C(C)=O: 10 ± 1, -44 ± 1
- C#[N+][O-].C=CC(=O)CCl → C=CC1(CCl)OC=NO1: 14 ± 1, -33 ± 1
- C=CC(=O)CCC(=O)O.C=[N+]=[N-] → C=CC(=O)CCC1(O)N=NCO1: 32 ± 1, -7 ± 1
- CC(=O)/C=C\Cc1ccccc1.O=[O+][O-] → CC(=O)[C@@H]1OOO[C@@H]1Cc1ccccc1: 3 ± 1, -55 ± 1
- C#[N+][O-].CO/C=C/C(C)=O → CO/C=C/C1(C)OC=NO1: 26 ± 1, -30 ± 1
- C=CC(=O)CCC(=O)O.C=[N+]=[N-] → O=C(O)CCC(=O)C1CCN=N1: 7 ± 1, -37 ± 1
- C=CC(=O)C[Si](C)(C)C.O=[O+][O-] → C=CC1(C[Si](C)(C)C)OOOO1: 23 ± 1, +12 ± 1
- C#[N+][O-].C=CC(=O)CN(C)C → CN(C)CC(=O)C1C=NOC1: 12 ± 1, -41 ± 1
- C=CCC(=O)C=C.O=[O+][O-] → C=CC(=O)CC1COOO1: 4 ± 2, -59 ± 2
- C=[N+](C)[O-].CC(=O)/C=C/c1ccco1 → CC(=O)/C=C/[C@@]12CN(C)O[C@@H]1C=CO2: 23 ± 1, -12 ± 1
- C#[N+][O-].C=C(C)/C=C/C(C)=O → C=C(C)/C=C/C1(C)OC=NO1: 17 ± 1, -31 ± 1
- C=CC(=O)COC(F)(F)F.C=[N+](C)[O-] → C=CC1(COC(F)(F)F)OCN(C)O1: 6 ± 1, -17 ± 1
- C=[N+](C)[O-].CC(=O)/C=C/C#N → CC(=O)/C=C/C1=NCN(C)O1: 14 ± 1, -26 ± 1